Reactions found by calculation (gas phase, electronic energies; products apart, ions in contact; closed-shell steps only; machine-learned potential)

FCO[C:1](S[S:3][N:4]1C[NH:5]1)=[S:2]>>FCO[C:1]12S[S:3]1=[N:4]C[NH:5][S:2]2
broken N4-N5; formed C1-S3, S2-N5
barrier 142 ± 3 kJ/mol   ΔE = -30 ± 3 kJ/mol

FCOC(=S)SS[N:1]1[CH2:2][NH:3]1>>FCOC(=S)SS[NH:1][CH:2]=[NH:3]
broken N1-N3, C2-H4; formed N1-H4
barrier 156 ± 3 kJ/mol   ΔE = -188 ± 3 kJ/mol

FCOC(=S)S[S:1][N:2]1C[NH:3]1>>C1[N:2]=[N:3]1.FCOC(=S)S[SH:1]
broken S1-N2, N3-H4; formed S1-H4
barrier 159 ± 9 kJ/mol   ΔE = 26 ± 3 kJ/mol

FCOC(=S)S[S:1][N:2]1C[NH:3]1>>C1[NH+:2]=[N:3]1.FCOC(=S)S[S-:1]
broken S1-N2, N3-H4; formed N2-H4
barrier 239 ± 3 kJ/mol   ΔE = 155 ± 3 kJ/mol

F[CH2:1][O:2][C:3](=S)SSN1CN1>>F[CH:1]=[O:2].S=[CH:3]SSN1CN1
broken C1-H4, O2-C3; formed C3-H4
barrier 315 ± 3 kJ/mol   ΔE = 17 ± 3 kJ/mol

---

CCC#C/N=[C:1]1[CH:2]=[N:3]\1>>CCC#C[N+]#[C-:1].[CH:2]#[N:3]
broken C1-C2, C1-N3
barrier 87 ± 2 kJ/mol   ΔE = -75 ± 2 kJ/mol

CC[C:1]#C/[N:2]=[C:3]1[CH:4]=[N:5]\1>>CC/[C:1](C#[N:2])=[CH:4]/[C:3]#[N:5]
broken N2-C3, C4-N5; formed C1-C4
barrier 252 ± 3 kJ/mol   ΔE = -361 ± 2 kJ/mol

CC[C:1]#C/N=C1N=[CH:2]/1>>CC[CH:1]=C=NC1=[C:2]=N1
broken C2-H3; formed C1-H3
barrier 269 ± 2 kJ/mol   ΔE = 49 ± 2 kJ/mol

C[CH2:1]C#C/N=[C:2]1C=N\1>>C[CH:1]=C=C=N[CH:2]1C=N1
broken C1-H3; formed C2-H3
barrier 313 ± 2 kJ/mol   ΔE = -13 ± 2 kJ/mol

---

[BH3-][OH+:1]CC[c:2]1cccc[cH:3]1>>[BH3-][O+:1]1CC[C:2]12C=CC=C[CH2:3]2
broken O1-H4; formed O1-C2, C3-H4
barrier 260 ± 3 kJ/mol   ΔE = 164 ± 3 kJ/mol

c1ccc(C[CH2:1][OH+:2][BH3-:3])cc1>>[OH:2][BH2:3].c1ccc(C[CH3:1])cc1
broken C1-O2, B3-H4; formed C1-H4
barrier 266 ± 3 kJ/mol   ΔE = -143 ± 3 kJ/mol

[BH3-][OH+:2][CH2:1][CH2:3]c1ccccc1>>[BH3-][OH2+:2].c1ccc([CH:3]=[CH2:1])cc1
broken C1-O2, C3-H4; formed O2-H4
barrier 269 ± 3 kJ/mol   ΔE = 71 ± 3 kJ/mol

[BH3-][OH+:2][CH2:1][CH2:3]c1ccccc1>>[BH3-][O+:2]=[CH2:1].c1ccc([CH3:3])cc1
broken C1-C3, O2-H4; formed C3-H4
barrier 342 ± 3 kJ/mol   ΔE = 104 ± 3 kJ/mol